Computed reactions, easiest found (electronic energies, gas phase; reactants and products apart; closed-shell steps only)

C=NCN(C)C.NO

| product | barrier (kcal/mol) | reaction energy (kcal/mol) | kind |
|---|---|---|---|
| CN(C)CNCON | 42 ± 1 | -18 ± 1 | addition |
| CN(C)C/N=C\NO.[H][H] | 68 ± 1 | 10 ± 1 |  |
| C=NCN(C)C.N=O.[H][H] | 72 ± 1 | 44 ± 2 | loss of hydrogen |

---

CS(=O)C/N=C/c1ccc(Cl)cc1

| product | barrier (kcal/mol) | reaction energy (kcal/mol) | kind |
|---|---|---|---|
| [CH2-][S+](O)C/N=C/c1ccc(Cl)cc1 | 54 ± 1 | 30 ± 1 | [1,3] hydrogen shift |

---

CC=C=NOCCO

| product | barrier (kcal/mol) | reaction energy (kcal/mol) | kind |
|---|---|---|---|
| CCC#N.O=CCO | 19 ± 1 | -55 ± 1 |  |